Calculated reactions, lowest barriers found (gas phase, electronic energies; reactants and products apart; from a machine-learned potential)

**C/N=C(/C#CN)C[SiH3]**

| product | reaction energy (kJ/mol) | barrier (kJ/mol) | kind |
|---|---|---|---|
| CNC(=C=C=N)C[SiH3] | -17 ± 2 | 169 ± 2 | [1,5] hydrogen shift |
| C/N=C1\C[SiH2]\C1=C/N | -118 ± 2 | 213 ± 3 |  |
| CNC(=C=C=[NH2+])C[SiH2-] | 121 ± 2 | 259 ± 2 | [1,4] hydrogen shift |
| C=[SiH2].CN=C=C=CN | 184 ± 2 | 260 ± 3 |  |
| C/N=C(/C=C=N)C[SiH3] | -65 ± 2 | 307 ± 2 |  |

**C=CC(S)C=S.C=CC1CC1=O**

| product | reaction energy (kJ/mol) | barrier (kJ/mol) | kind |
|---|---|---|---|
| C=C[C@@H]1C[C@@]1(O)C/C=C(\S)C=S | -165 ± 4 | 99 ± 4 | addition |
| O=C1C/C1=C\CCCC(S)C=S | -82 ± 4 | 151 ± 4 | addition |

**C=CC(=C)C#N.C[C@@]1(N)[C@@H]2N[C@@H]21**

| product | reaction energy (kJ/mol) | barrier (kJ/mol) | kind |
|---|---|---|---|
| C/C=C(\C#N)CN1[C@H]2[C@@H]1[C@@]2(C)N | -81 ± 4 | 207 ± 4 | addition |
| C/C(C#N)=C/C[C@@]12N[C@@H]1[C@]2(C)N | -136 ± 4 | 292 ± 4 | addition |

**C=NCC/N=C(\F)CC**

| product | reaction energy (kJ/mol) | barrier (kJ/mol) | kind |
|---|---|---|---|
| C=NCC(F)(CC)N=C | 24 ± 3 | 152 ± 3 | [3,3] sigmatropic shift |
| CCC(F)N1C=NCC1 | -68 ± 3 | 329 ± 3 |  |
| C=NCCF.CCC#N | 41 ± 3 | 366 ± 3 |  |

**CCCCC(Cl)=C=CNO**

| product | reaction energy (kJ/mol) | barrier (kJ/mol) | kind |
|---|---|---|---|
| CCCCC#C/C=N/O.Cl | 8 ± 3 | 114 ± 3 | loss of hydrogen chloride |
| CCCC/C(Cl)=C/C=N/O | -132 ± 3 | 183 ± 3 | [1,3] hydrogen shift |
| CCCC/C(Cl)=C(\O)C=N | -258 ± 3 | 201 ± 9 | [1,3] shift of a group |

**C=C/C(N)=C(\C)C(F)OC**

| product | reaction energy (kJ/mol) | barrier (kJ/mol) | kind |
|---|---|---|---|
| C=C(/C(N)=C\C)C(F)OC | 7 ± 3 | 169 ± 3 | [1,5] hydrogen shift |
| C=CC(=N)/C(C)=C\F.CO | 94 ± 3 | 203 ± 3 | loss of methanol |
| CO[C@@H](F)[C@@]1(C)C(=N)[C@H]1C | 71 ± 3 | 290 ± 9 |  |